Loss of ammonia: 6 computed examples (electronic energies, gas phase; products apart; closed-shell steps only)

(barrier, reaction energy; kJ/mol)
C=CC(N)(O)C(=O)CN | C=CC(=O)C(=O)CN.N | 168 ± 3 | +46 ± 3
CC1(/C=C(\N)O)CCSC1 | CC1(C=C=O)CCSC1.N | 174 ± 3 | +53 ± 3
CCCC(C)=C=CN | C#C/C(C)=C\CC.N | 262 ± 2 | +60 ± 2
CCC(N)(C=O)/C(N=O)=N\O | C/C=C(C=O)/C(N=O)=N\O.N | 305 ± 3 | +58 ± 3
C#CC(N)([SiH3])CC | C#C/C([SiH3])=C\C.N | 310 ± 2 | +30 ± 2
CCC/C(CC)=N\N | CCC1=NC1CC.N | 324 ± 9 | +77 ± 2